Ring closure (ring of 6), calculated barrier and reaction energy (electronic energies, gas phase; ±3 kJ/mol)

(barrier, reaction energy; kJ/mol)
C=N/C(CC)=N\C(=C)F>>CCC1=NCCC(F)=N1  70  -129
C#CCC(Cl)C[S-]>>ClC1C[C-]=CSC1  76  59
C=C/C(Cl)=C(/C)C(C)=O>>CC1=C(C)C(Cl)=CCO1  90  -7
[S-]CC(Cl)c1ccco1>>Cl[C@H]1CS[C@H]2[CH-]C=C1O2  211  203
[S-]CC(Cl)c1cccs1>>Cl[C@H]1CS[C@H]2[CH-]C=C1S2  223  182